Computed reactant, transition state and product (electronic energies, gas phase; machine-learned potential, ±0.03 eV)

C=C=NCCCC(O)=S → C=C=NCCCC(=O)S ([1,3] hydrogen shift)

Start (Å)
C 3.25 -0.84 1.32
C 1.94 -0.85 1.41
N 0.73 -0.82 1.56
C -0.18 -1.40 0.57
C -1.16 -0.34 0.08
C -0.45 0.78 -0.68
C -1.43 1.81 -1.15
O -2.20 1.32 -2.13
S -1.59 3.32 -0.58
H 3.76 -0.02 0.84
H 3.82 -1.66 1.74
H -0.73 -2.20 1.06
H 0.37 -1.83 -0.27
H -1.89 -0.82 -0.57
H -1.69 0.08 0.94
H 0.06 0.37 -1.55
H 0.28 1.27 -0.04
H -2.82 2.02 -2.38

Saddle point (Å), 1.28 eV above the start
C 3.38 -1.27 1.43
C 2.10 -1.01 1.35
N 0.91 -0.73 1.34
C -0.01 -1.31 0.36
C -1.11 -0.33 0.01
C -0.56 0.95 -0.62
C -1.67 1.80 -1.14
O -2.56 1.33 -1.93
S -1.98 3.44 -0.83
H 4.09 -0.66 0.90
H 3.73 -2.10 2.03
H -0.44 -2.20 0.82
H 0.54 -1.62 -0.54
H -1.79 -0.81 -0.69
H -1.67 -0.09 0.91
H 0.06 0.70 -1.48
H 0.04 1.50 0.09
H -2.98 2.61 -1.82

Product (Å), -0.10 eV from the start
C 3.27 -0.66 1.46
C 1.96 -0.76 1.45
N 0.74 -0.81 1.50
C -0.05 -1.51 0.49
C -1.14 -0.60 -0.05
C -0.57 0.65 -0.72
C -1.66 1.47 -1.35
O -2.51 1.01 -2.07
S -1.58 3.20 -0.94
H 3.75 0.16 0.96
H 3.86 -1.40 1.98
H -0.50 -2.37 0.98
H 0.59 -1.87 -0.32
H -1.74 -1.15 -0.77
H -1.79 -0.30 0.77
H 0.12 0.36 -1.52
H -0.01 1.25 -0.00
H -2.65 3.53 -1.68

Changing bonds at start, saddle and product (Å; atoms numbered as listed): O8–H18 0.97, 1.35, 2.56; S9–H18 2.54, 1.64, 1.34